Easiest reactions found, calculated (gas phase, electronic energies; reactants and products apart; machine-learned potential, ±3 kJ/mol)

reaction, barrier, reaction energy (kJ/mol)
CCP(C)S.S=CC1CNO1 -> CCP(C)S[C@@H](S)[C@@H]1CNO1 | 86 | -97
CCP(C)S.S=CC1CNO1 -> C1CON1.CCP(C)SC=S | 280 | -7